Calculated start, saddle point and product (gas phase, electronic energies; ±0.5 kcal/mol)

C=C/C=C/CO.CC#[O+] → CC1=[O+]CC=CC1CO ([4+2] cycloaddition)

Reactant (Å):
C 0.04 0.61 0.83
C -1.15 0.55 0.21
C -1.53 1.30 -0.99
C -0.93 2.42 -1.43
C 0.34 -0.13 2.09
O 1.39 -1.07 1.78
H 0.83 1.25 0.45
H -1.91 -0.09 0.63
H -2.39 0.93 -1.54
H -0.11 2.88 -0.88
H -1.26 2.92 -2.32
H 0.68 0.56 2.86
H -0.54 -0.65 2.45
H 1.80 -1.35 2.60
C 0.66 -2.19 -0.85
C 1.01 -0.95 -1.48
O 1.35 -0.04 -2.03
H -0.43 -2.29 -0.93
H 1.18 -2.99 -1.38
H 0.97 -2.09 0.20

Transition state (Å), 2 kcal/mol above it:
C 0.14 0.52 0.63
C -1.11 0.54 0.06
C -1.52 1.36 -1.06
C -0.78 2.36 -1.57
C 0.44 -0.18 1.92
O 1.70 -0.82 1.77
H 0.89 1.22 0.31
H -1.85 -0.14 0.47
H -2.48 1.12 -1.50
H 0.16 2.66 -1.14
H -1.13 2.91 -2.43
H 0.48 0.57 2.71
H -0.35 -0.90 2.17
H 2.12 -0.92 2.62
C 0.40 -2.20 -0.56
C 0.72 -0.82 -0.96
O 1.21 -0.18 -1.77
H -0.68 -2.31 -0.60
H 0.89 -2.87 -1.26
H 0.76 -2.36 0.45

Product (Å), at -28 kcal/mol:
C -0.04 0.29 0.58
C -1.36 0.92 0.21
C -1.47 1.51 -0.98
C -0.28 1.48 -1.87
C -0.10 -0.57 1.83
O 1.23 -0.92 2.16
H 0.70 1.08 0.77
H -2.17 0.86 0.92
H -2.37 1.98 -1.33
H 0.48 2.22 -1.61
H -0.51 1.55 -2.93
H -0.56 0.03 2.62
H -0.73 -1.45 1.67
H 1.25 -1.31 3.04
C 1.15 -1.72 -0.63
C 0.50 -0.40 -0.63
O 0.41 0.17 -1.76
H 0.46 -2.44 -0.19
H 1.43 -2.02 -1.64
H 2.00 -1.68 0.04

Changing bonds at start, saddle and product (Å; atoms numbered as listed): C1-C16 2.95, 2.17, 1.49; C4-O17 3.40, 3.23, 1.48


F/C=C/C=C/CCl → F[C@@H]1C=C[C@H]1CCl (ring closure (ring of 4))

Reactant (Å):
C -0.80 1.75 -1.39
C -1.30 0.58 -0.99
C -0.49 -0.42 -0.31
C 0.39 -0.14 0.65
F -1.56 2.67 -1.99
C 1.28 -1.10 1.36
Cl 1.11 -2.79 0.82
H 0.23 2.05 -1.29
H -2.34 0.37 -1.22
H -0.63 -1.45 -0.61
H 0.49 0.89 1.00
H 2.33 -0.83 1.20
H 1.09 -1.10 2.43

Transition state (Å), 36 kcal/mol above it:
C -0.41 1.12 -1.19
C -1.54 0.35 -0.84
C -1.02 -0.54 0.07
C 0.14 0.10 0.59
F -0.55 2.43 -1.50
C 1.38 -0.63 1.03
Cl 1.68 -2.11 0.07
H 0.45 0.70 -1.68
H -2.54 0.48 -1.22
H -1.33 -1.55 0.27
H 0.00 1.05 1.08
H 2.25 0.01 0.91
H 1.31 -0.94 2.07

Product (Å), at 6 kcal/mol:
C -0.21 0.86 -0.92
C -1.50 0.09 -0.90
C -1.22 -0.49 0.28
C 0.06 0.29 0.51
F -0.31 2.24 -0.98
C 1.35 -0.44 0.77
Cl 1.59 -1.80 -0.36
H 0.52 0.55 -1.67
H -2.30 0.00 -1.61
H -1.70 -1.28 0.85
H -0.05 1.08 1.25
H 2.21 0.22 0.65
H 1.36 -0.87 1.77

Changing bonds at start, saddle and product (Å; atoms numbered as listed): C1-C4 3.02, 2.12, 1.55


C=C/C=C/C(=O)O.CC#[O+] → C=C/C=C/C#[O+].CC(=O)O (substitution at oxygen)

Reactant (Å):
C -2.84 0.61 1.45
C -1.53 0.59 1.77
C -0.50 0.79 0.78
C 0.82 0.80 1.06
C 1.85 1.07 0.06
O 2.97 1.44 0.28
O 1.43 0.81 -1.24
H -3.16 0.79 0.43
H -3.60 0.46 2.20
H -1.22 0.42 2.79
H -0.82 1.00 -0.24
H 1.18 0.69 2.07
H 2.13 1.18 -1.81
C 0.12 -1.76 -1.76
C 1.35 -1.79 -1.01
O 2.29 -1.92 -0.43
H 0.34 -1.34 -2.74
H -0.25 -2.79 -1.83
H -0.57 -1.13 -1.21

Transition state (Å), 3 kcal/mol above it:
C -2.64 0.35 2.24
C -1.31 0.42 2.39
C -0.44 0.54 1.25
C 0.91 0.66 1.34
C 1.78 0.82 0.22
O 2.91 1.13 0.11
O 1.06 0.52 -1.10
H -3.09 0.37 1.26
H -3.30 0.26 3.09
H -0.86 0.40 3.37
H -0.91 0.56 0.27
H 1.41 0.70 2.30
H 1.62 0.96 -1.77
C 0.28 -1.19 -2.82
C 0.91 -1.18 -1.49
O 1.27 -1.86 -0.64
H 0.91 -0.65 -3.52
H 0.17 -2.23 -3.12
H -0.69 -0.70 -2.74

Product (Å), at -18 kcal/mol:
C -2.10 -1.03 2.89
C -0.90 -0.42 2.96
C -0.12 -0.23 1.78
C 1.09 0.38 1.81
C 1.91 0.57 0.70
O 2.77 0.82 0.01
O 0.81 1.61 -2.08
H -2.48 -1.38 1.94
H -2.70 -1.20 3.77
H -0.51 -0.07 3.91
H -0.51 -0.58 0.83
H 1.55 0.76 2.71
H 0.76 2.00 -2.96
C -0.03 -0.24 -3.39
C 0.42 0.33 -2.08
O 0.45 -0.28 -1.04
H 0.72 -0.06 -4.16
H -0.20 -1.31 -3.29
H -0.95 0.25 -3.70

Bond lengths, start to saddle to product (Å; atoms in order): C5-O7 1.39, 1.53, 3.16; O7-C15 2.61, 1.75, 1.34